Isomers by computed energy, kJ/mol (electronic energies, gas phase; best shapes found; from a machine-learned potential)

| isomer | energy |
|---|---|
| CC/N=C(\Cl)C1CN1 | 0 |
| C=[NH+][CH-]/C(Cl)=N/CC | 44 ± 2 |
| CCN/C(Cl)=C1\CN1 | 96 ± 2 |
| CCN[C@@]1(Cl)[C@H]2CN21 | 106 ± 2 |

| isomer | energy |
|---|---|
| C=C(C)/C(=N\S)OCC | 0 |
| CCOC(N=S)=C(C)C | 74 ± 9 |
| C/C=[O+]/C(=N/[S-])C(C)C | 172 ± 9 |
| C/C=[O+]/C(N[S-])=C(C)C | 201 ± 9 |

| isomer | energy |
|---|---|
| CC(=O)C(O)/N=C(/C)[O-] | 0 |
| C=C([O-])C(O)NC(C)=O | 26 ± 3 |
| CC(=O)NC([O-])C(C)=O | 42 ± 3 |
| CC(=O)N/C(O)=C(/C)[O-] | 52 ± 3 |
| C=C([O-])NC(O)C(C)=O | 78 ± 3 |

| isomer | energy |
|---|---|
| N=C(C=C=O)CCl | 0 |
| N/C(C=C=O)=C\Cl | 9 ± 2 |
| NC(=C=C=O)CCl | 25 ± 2 |
| C=C(N)C(Cl)=C=O | 45 ± 2 |
| N/C(C#CO)=C\Cl | 139 ± 2 |
| N=C(C#CO)CCl | 139 ± 2 |

| isomer | energy |
|---|---|
| O=C(/C=C/[O-])C(O)CO | 0 |
| O=CCC(=O)C([O-])CO | 92 ± 2 |
| O=CCC(=O)C(O)C[O-] | 102 ± 2 |
| O=CC[C@@]1([O-])O[C@@H]1CO | 136 ± 2 |

| isomer | energy |
|---|---|
| COCC1CCOC1 | 0 |
| C=C(CCO)COC | 28 ± 1 |
| C=CC(CO)COC | 43 ± 1 |

| isomer | energy |
|---|---|
| N=CCSC(=S)Cl | 0 |
| N=CCC(=S)SCl | 11 ± 2 |
| N/C=C/C1(Cl)SS1 | 16 ± 2 |
| N=CCC1(Cl)SS1 | 17 ± 2 |
| N=CCC(Cl)=S=S | 36 ± 2 |
| S=C(Cl)C/C=[NH+]\[S-] | 67 ± 2 |

| isomer | energy |
|---|---|
| CC(=O)/C=C1\CCO1 | 0 |
| CC(=O)C#CCCO | 51 ± 1 |
| C=C(O)C#CCCO | 94 ± 1 |
| CCOC#CC(C)=O | 108 ± 1 |
| CC(O)=C=C1CCO1 | 126 ± 1 |
| C=C(O)C#COCC | 160 ± 1 |

| isomer | energy |
|---|---|
| C=C(CC)P1SC1(C)CO | 0 |
| CCC1COCP1C(C)=S | 30 ± 3 |
| C=C1SC(C)(CC)P1CO | 44 ± 3 |
| C=C(CC)P(CO)C(C)=S | 72 ± 3 |
| C=C(CC)P1COC1(C)S | 106 ± 3 |

| isomer | energy |
|---|---|
| C=CC/C=N/C(=O)Br | 0 |
| C=CC/C=N\C(=O)Br | 0 |
| O=C(Br)/N=C\C1CC1 | 11 ± 2 |
| Br[C@@]12C[C@@H](C=N1)CO2 | 16 ± 2 |
| BrC1N=CC=CCO1 | 39 ± 2 |
| BrC1=N[C@@H]2C[C@@H]2CO1 | 43 ± 2 |
| BrC1N=CCC=CO1 | 43 ± 2 |